Calculated reactions, lowest barriers found (electronic energies, gas phase; products apart; machine-learned potential)

reaction, barrier, reaction energy (kcal/mol)
FC#CC(F)P -> FC=C=C(F)P | 37.1 ± 0.4 | -15.4 ± 0.4
FC#CC(F)P -> F/C=C1/PC1F | 49.5 ± 2.0 | -23.3 ± 0.4
FC#CC(F)P -> F.FC#CC=P | 52.4 ± 0.4 | 4.3 ± 0.4
FC#CC(F)P -> FC(F)=C=CP | 57.0 ± 0.4 | -18.4 ± 0.4
FC#CC(F)P -> F[C]/C(F)=C\P | 70.3 ± 0.4 | 18.1 ± 0.4